Computed reactant, transition state and product (gas phase, no zero-point energy; ±0.6 kcal/mol)

N#CC#[N+][O-] → O=NC1=C=N1 (ring closure (ring of 3))

5
reactant, positions in Å
C 0.0 0.1 0.0
N 0.6 0.6 0.9
O 1.1 1.2 1.8
C -0.6 -0.6 -1.0
N -1.2 -1.1 -1.8

5
transition state, 63.9 kcal/mol above the reactant
C 0.2 -0.0 -0.2
N 0.2 0.5 0.8
O 0.2 1.1 1.9
C 0.3 -0.7 -1.6
N -0.8 -1.0 -1.2

5
product, 61.0 kcal/mol relative to the reactant
C 0.0 -0.1 -0.2
N 0.1 0.5 0.8
O 0.3 1.1 1.8
C 0.3 -0.7 -1.6
N -0.8 -0.9 -1.1

Bond lengths, start to saddle to product (Å; atoms in order): C1–N5 2.53, 1.71, 1.45


C/N=C1\OC(S)CC=C1C → CNC(=O)/C(C)=C\CC=S

21
reactant, positions in Å
C 1.9 0.4 -2.3
N 0.8 -0.4 -1.7
C 0.5 -0.1 -0.5
O 1.1 0.8 0.2
C 0.4 1.5 1.2
S -0.9 2.6 0.6
C -0.2 0.5 2.2
C -0.9 -0.6 1.4
C -0.6 -0.9 0.1
C -1.2 -2.0 -0.7
H 1.5 1.1 -3.0
H 2.5 -0.3 -2.9
H 2.6 0.9 -1.6
H 1.1 2.1 1.7
H -1.8 1.7 0.3
H 0.6 0.0 2.8
H -0.9 0.9 2.9
H -1.6 -1.2 1.9
H -2.0 -2.5 -0.1
H -1.7 -1.5 -1.5
H -0.5 -2.7 -1.0

21
transition state, 40.9 kcal/mol above the reactant
C 1.2 1.1 -2.2
N 0.2 0.3 -1.6
C 0.6 -0.3 -0.4
O 1.4 0.3 0.4
C 0.5 1.4 1.3
S -0.6 2.3 0.2
C -0.2 0.4 2.2
C -0.7 -0.8 1.5
C -0.4 -1.1 0.3
C -1.1 -2.2 -0.5
H 0.7 1.8 -2.9
H 1.8 0.5 -2.9
H 1.9 1.6 -1.5
H 1.3 2.0 1.7
H -0.5 1.1 -1.1
H 0.6 0.1 2.9
H -1.0 0.9 2.8
H -1.5 -1.4 2.0
H -1.8 -2.8 0.1
H -1.6 -1.8 -1.4
H -0.3 -3.0 -0.9

21
product, -0.8 kcal/mol relative to the reactant
C 2.1 -0.7 -2.5
N 0.8 -0.7 -1.8
C 0.8 -0.4 -0.5
O 1.8 -0.1 0.1
C -0.5 2.2 2.7
S -1.9 2.9 2.3
C 0.1 0.9 2.2
C -0.9 0.2 1.3
C -0.6 -0.4 0.1
C -1.7 -1.1 -0.6
H 1.9 -1.1 -3.5
H 2.8 -1.3 -2.0
H 2.4 0.3 -2.6
H 0.1 2.7 3.5
H -0.0 -0.9 -2.3
H 1.0 1.2 1.7
H 0.4 0.3 3.0
H -1.9 0.1 1.7
H -2.6 -1.1 -0.0
H -2.0 -0.6 -1.6
H -1.5 -2.1 -0.9

Changing bonds at start, saddle and product (Å; atoms numbered as listed): O4–C5 1.42, 1.69, 4.15; S6–H15 1.34, 1.78, 6.29; N2–H15 3.92, 1.21, 1.00